Loss of hydrogen fluoride: 11 computed examples (gas phase, no zero-point energy; products apart; closed-shell steps only; machine-learned potential, ±2 kJ/mol)

(barrier, reaction energy; kJ/mol)
CCSC(C)(F)C(=O)S>>CCSC1(C)SC1=O.F  132  81
CC1(CC(O)F)CC1>>CC1(CC=O)CC1.F  184  47
O=C(CCF)/N=C/Br>>C=CC(=O)/N=C/Br.F  247  51
CC(C)CC(CF)[SiH2]Cl>>C=C(CC(C)C)[SiH2]Cl.F  252  41
CO[C@H]1C[C@@](C)(F)C=C=C1C>>C=C1C=C=C(C)C(OC)C1.F  255  51
CCC(=N)CC(C)F>>C/C=C\C(=N)CC.F  261  64
C=NC(=O)CC(F)F>>C=NC(=O)/C=C/F.F  269  82
CC(N)=C1CC(F)C1>>C/C(N)=C1\C=CC1.F  272  73
CCC(N)=C=CCF>>C=C=C=C(N)CC.F  306  62
O=C1NCC1(F)Br>>F.O=C1NC=C1Br  337  134
C[C@H]1C(=S)SN=C[C@@H]1F>>CC1C=C=NSC1=S.F  355  186